Addition, calculated (gas phase, no zero-point energy; relative to separate molecules; closed-shell steps only; ±3 kJ/mol)

barrier, reaction energy in kJ/mol
C/C=C/N.CCC(C)N=O → CC[C@H](C)N([O-])[C@H](C)C=[NH2+]: 37, 17
C=CNCON.O=Cc1nnc(O)o1 → NOC/N=C/CC(O)c1nnc(O)o1: 43, -78
FC1=C(Cl)CN1.NSC1=CC1 → NS[C@H]1C[C@@H]1[C@]1(Cl)CN=C1F: 66, -261
Clc1nc[nH]n1.S=C1CCC=N1 → S[C@]1([C@H]2N=NC(Cl)=N2)CCC=N1: 164, 28
BrC1N=CON1.N/C=C/OCCl → N[C@H](COCCl)[C@@H]1N=C(Br)NO1: 217, -88
CC1=C(N)CS1.NCOCBr → C[C@]1(NCOCBr)SC[C@@H]1N: 228, -79
C/C=C1\CN1S.CCNN(C)O → CCNN(C)OC1(CC)CN1S: 231, -111
CC1=C(N)CS1.NCOCBr → C[C@H]1SC[C@]1(N)NCOCBr: 236, -72
CS(=O)(=O)OCCB(O)O.N → CS(N)(=O)(O)OCCB(O)O: 247, 222
C=CO.CC(OS(C)(=O)=O)c1ccc(Cl)cc1 → C=S(=O)(OCCO)OC(C)c1ccc(Cl)cc1: 285, 151